Easiest reactions found, calculated (gas phase, no zero-point energy; closed-shell steps only; ±3 kJ/mol)

Reactant: C=C1[BH-](/[S+]=C2/C=CC2)C1O
Product: C/C=[B-](C=O)/[S+]=C1/C=CC1
Barrier: 304 kJ/mol
Reaction energy: -113 kJ/mol